Addition: 25 computed examples (gas phase, no zero-point energy; relative to separate molecules; closed-shell steps only)

barrier, reaction energy in kJ/mol
CC(=O)O.CP(C)C1=CC(=O)C=CC1=O | CC(=O)O[C@@H]1C(=O)C=CC(=O)[C@H]1P(C)C | 136 ± 4 | -27 ± 4
CCC1=CC(=O)C=CC1=O.NN | CCC1=CC(=O)CC(NN)C1=O | 167 ± 4 | -78 ± 4
CP(C)C1=CC(=O)C=CC1=O.S | CP(C)C1=CC(=O)C(S)CC1=O | 208 ± 4 | -71 ± 4
C=P(C)(C)C.O=C1C=CC(=O)C=C1 | CP(C)(C)(C)C1=CC(=O)C=CC1=O | 84 ± 4 | 3 ± 4
C=CC1=CC(=O)C=CC1=O.CS | C=CC1=CC(=O)CC(SC)C1=O | 193 ± 4 | -81 ± 4
C=CC(=C)C.O=C1C=CC(=O)C=C1 | C=C=C(C)CC1(O)C=CC(=O)C=C1 | 175 ± 2 | 18 ± 2
F.O=C1C=CC(=O)C=C1 | O=C1C=CC(O)(F)C=C1 | 154 ± 3 | -2 ± 3
CNC/N=C/O.N/N=C/C(N)=O | CN/C=N/[C@@H](O)[C@@H](NN)C(N)=O | 161 ± 4 | -90 ± 4
Cl.O=C1C=CC(=O)C(Cl)=C1 | O=C1CC(Cl)C(=O)C=C1Cl | 198 ± 3 | -47 ± 3
CN.CP(C)C1=CC(=O)C=CC1=O | CNC1(O)C=CC(=O)C=C1P(C)C | 124 ± 4 | -42 ± 4
C#CC(C)(F)F.C/C=C/N(C)C | C=C(C(C)/C=[N+](\[CH2-])C)C(C)(F)F | 221 ± 9 | -61 ± 4
CBC.O=C1C=CC(=O)C(Cl)=C1 | CB(C)C1(Cl)CC(=O)C=CC1=O | 47 ± 4 | -133 ± 4
Cl.NC(=O)C1=CC(=O)C=CC1=O | NC(=O)C1=CC(O)(Cl)C=CC1=O | 102 ± 4 | -20 ± 4
CS.O=C1C=CC(=O)C(OC(F)(F)F)=C1 | CSC1(OC(F)(F)F)CC(=O)C=CC1=O | 194 ± 4 | -63 ± 4
NO.O=CC1=CC(=O)C=CC1=O | O=CC1(NO)CC(=O)C=CC1=O | 317 ± 9 | -60 ± 4
O=C1C=CC(=O)C(B(O)O)=C1.[SiH4] | O=C1CC([SiH3])C(=O)C=C1B(O)O | 226 ± 4 | -109 ± 4
C/C=C/SSC.CC1=NC1C=N | C=C[C@@H](SSC)[C@@H](N)[C@H]1N=C1C | 145 ± 4 | -74 ± 4
CNC.CSC1=CC(=O)C=CC1=O | CS[C@@H]1C(=O)C=CC(=O)[C@H]1N(C)C | 149 ± 4 | -40 ± 4
C/C=N/CO.O=C=NC(F)=S | C/C=N/[C@@H](O)[C@](F)(S)N=C=O | 240 ± 3 | -90 ± 3
CC(=O)OC1=CC(=O)C=CC1=O.S | CC(=O)OC1=CC(O)(S)C=CC1=O | 135 ± 9 | -17 ± 4
Cl.O=C1C=CC(=O)C(OC(F)(F)F)=C1 | O=C1C=CC(O)(Cl)C(OC(F)(F)F)=C1 | 122 ± 4 | -24 ± 4
C=CC(O)(F)S.SC1=NCNC1 | C[C@@H](N1CNCC1=S)[C@@](O)(F)S | 133 ± 4 | -151 ± 4
O=NC(=O)CS.SCC1(Br)CC1 | O=C(CS)[NH+]([O-])SCC1(Br)CC1 | 71 ± 9 | -35 ± 9
C=CO.CC(=O)C1=CC(=O)C=CC1=O | CC(=O)C1=CC(O)(CC=O)C=CC1=O | 59 ± 2 | -83 ± 2
N#CC1=CC(=O)C=CC1=O.NO | N#CC1=CC(=O)C(NO)CC1=O | 162 ± 4 | -69 ± 4